Calculated barriers (gas phase, no zero-point energy; machine-learned potential, ±0.03 eV)

CC1C/C(=N\C#N)O1
  C=CC.N#CN=C=O   activation energy 1.89 eV
  CC1C=C(N=C=N)O1   activation energy 2.92 eV
  CC1C=C(NC#N)O1   activation energy 4.00 eV

N[C@H]1CC[C@H](CNO)C1=O
  N[C@H]1CC[C@@H]2CNO[C@@]21O   activation energy 1.72 eV
  C=NO.NC1CCC=C1O   activation energy 1.79 eV
  N=C[C@H]1CC[C@H](N)C1=O.O   activation energy 2.57 eV
  NC(C=O)CC/C=C/NO   activation energy 2.75 eV
  NC1CCC(CNO)=C1O   activation energy 3.31 eV
  NCCCC1CN(O)C1=O   activation energy 3.68 eV
  N[C@H]1CC[C@@H]2CN(O)[C@@]21O   activation energy 3.76 eV
  C=NO.NC1CCCC1=O   activation energy 4.14 eV

Br[C@]12CSC[C@@H]1O2
  O=C1C[S+]2CC12.[Br-]   activation energy 0.28 eV
  BrC1=[O+][CH-]CSC1   activation energy 0.28 eV
  O=CC1(Br)CSC1   activation energy 0.57 eV